Computed reactant, transition state and product (gas phase, electronic energies; from a machine-learned potential, ±0.9 kcal/mol)

O=C1C=C(C2CCC2)C(=O)O1.[Br-] → O=C1OC([O-])=C/C1=C\CCCBr

Start (Å)
O 0.48 0.16 -3.27
C 0.66 0.86 -2.30
O 1.21 2.11 -2.41
C 1.28 2.65 -1.11
O 1.74 3.73 -0.94
C 0.74 1.65 -0.17
C 0.36 0.58 -0.87
C -0.24 -0.71 -0.43
C 0.43 -1.48 0.73
C -0.97 -1.88 1.23
C -1.53 -0.68 0.43
H 0.67 1.81 0.91
H -0.37 -1.35 -1.30
H 0.89 -0.79 1.43
H 1.13 -2.27 0.45
H -1.12 -1.84 2.31
H -1.30 -2.83 0.83
H -2.47 -0.81 -0.10
H -1.55 0.21 1.06
Br 0.00 1.18 3.29

Saddle point (Å), 32.6 kcal/mol above the start
O -0.53 0.30 -3.11
C 0.19 0.86 -2.33
O 0.76 2.06 -2.60
C 1.56 2.43 -1.47
O 2.17 3.47 -1.52
C 1.45 1.40 -0.49
C 0.62 0.40 -0.97
C 0.13 -0.78 -0.43
C 0.60 -1.36 0.88
C -0.74 -1.48 1.59
C -1.48 -0.36 0.88
H 1.97 1.45 0.45
H -0.38 -1.44 -1.12
H 1.24 -0.64 1.39
H 1.16 -2.29 0.79
H -0.72 -1.34 2.67
H -1.23 -2.43 1.38
H -2.27 -0.54 0.18
H -1.19 0.66 1.06
Br -3.30 -0.09 2.55

Product (Å), +10.7 kcal/mol from the start
O -0.28 -0.31 -3.47
C 0.18 0.44 -2.64
O 0.50 1.72 -2.92
C 1.03 2.34 -1.70
O 1.37 3.51 -1.80
C 1.00 1.39 -0.69
C 0.50 0.16 -1.20
C 0.28 -1.07 -0.67
C 0.56 -1.39 0.77
C -0.69 -1.29 1.67
C -1.20 0.13 1.71
H 1.35 1.59 0.31
H -0.13 -1.83 -1.31
H 1.33 -0.71 1.15
H 0.95 -2.40 0.86
H -0.45 -1.62 2.68
H -1.47 -1.94 1.28
H -1.46 0.51 0.73
H -0.50 0.81 2.19
Br -2.83 0.25 2.79

Changing bonds at start, saddle and product (Å; atoms numbered as listed): C8-C11 1.55, 2.12, 3.05; C11-Br20 3.75, 2.49, 1.96